Calculated reactions, lowest barriers found (electronic energies, gas phase; machine-learned potential)

Start: CCCC1PC=C1F

| product | barrier (kJ/mol) | reaction energy (kJ/mol) |
|---|---|---|
| CCC/C=C(\F)C=P | 110 ± 2 | 6 ± 2 |
| CCC[C@@H]1P=C[C@H]1F | 375 ± 9 | 5 ± 2 |